Calculated reaction path (gas phase, no zero-point energy; machine-learned potential, ±0.6 kcal/mol)

CCC(O)=C=C(C)F → CC#CC(=O)CC.F (loss of hydrogen fluoride)

Reactant (Å):
C -2.344 -1.021 0.454
C -1.000 -1.460 -0.121
C 0.147 -0.779 0.556
O 0.211 -1.098 1.888
C 0.992 0.036 -0.031
C 1.794 0.872 -0.628
C 1.655 2.344 -0.797
F 2.943 0.417 -1.201
H -2.399 -1.245 1.517
H -2.487 0.050 0.323
H -3.160 -1.539 -0.048
H -0.876 -2.537 0.012
H -0.945 -1.247 -1.186
H 0.966 -0.643 2.270
H 0.724 2.688 -0.357
H 1.672 2.597 -1.855
H 2.490 2.854 -0.318

Transition state (Å), 31.7 kcal/mol above it:
C -2.409 -1.125 0.528
C -1.155 -1.646 -0.177
C 0.025 -0.794 0.130
O 0.951 -1.345 0.835
C 0.111 0.547 -0.293
C 1.204 1.219 -0.257
C 1.809 2.523 -0.523
F 2.594 0.340 0.277
H -2.289 -1.163 1.610
H -2.604 -0.096 0.237
H -3.265 -1.738 0.257
H -0.937 -2.673 0.106
H -1.304 -1.595 -1.257
H 1.755 -0.704 0.789
H 1.030 3.232 -0.790
H 2.517 2.436 -1.346
H 2.354 2.870 0.352

Product (Å), at -8.2 kcal/mol:
C -2.177 -0.941 0.557
C -1.049 -1.686 -0.155
C 0.294 -1.105 0.181
O 1.152 -1.751 0.765
C 0.531 0.267 -0.202
C 0.747 1.416 -0.510
C 1.044 2.796 -0.864
F 3.428 -0.543 1.341
H -2.066 -1.015 1.637
H -2.181 0.113 0.284
H -3.139 -1.369 0.284
H -1.030 -2.738 0.123
H -1.185 -1.611 -1.236
H 2.633 -0.997 1.144
H 0.131 3.345 -1.081
H 1.684 2.823 -1.744
H 1.568 3.286 -0.047

Changing bonds at start, saddle and product (Å; atoms numbered as listed): O4–H14 0.96, 1.03, 1.70; C6–F8 1.36, 1.73, 3.80; F8–H14 4.13, 1.43, 0.94